Calculated reaction path (gas phase, electronic energies; ±0.06 eV)

CCNO[C@]1(F)C[C@@H]1C → CC[NH+]([O-])C1(F)CC1C ([1,2] shift of a group)

Start (Å)
C 2.333 -0.403 0.638
C 1.544 0.072 1.839
N 0.144 -0.328 1.740
O -0.450 0.581 0.777
C -1.471 -0.043 0.131
F -2.577 -0.168 0.932
C -1.244 -1.121 -0.854
C -1.707 0.275 -1.294
C -0.777 1.173 -2.062
H 3.382 -0.122 0.733
H 1.946 0.046 -0.274
H 2.269 -1.486 0.545
H 1.917 -0.395 2.752
H 1.632 1.157 1.954
H -0.321 -0.068 2.606
H -0.214 -1.383 -1.051
H -1.959 -1.926 -0.886
H -2.755 0.337 -1.555
H -1.047 2.220 -1.934
H -0.814 0.937 -3.124
H 0.249 1.048 -1.719

Saddle point (Å), 3.11 eV above the start
C 3.557 -0.211 1.105
C 2.220 -0.137 1.817
N 1.180 -0.783 1.034
O 0.860 -0.314 -0.106
C -1.969 0.303 0.148
F -2.605 0.513 1.315
C -2.221 -0.876 -0.675
C -2.586 0.564 -1.149
C -1.803 1.174 -2.282
H 4.320 0.309 1.681
H 3.480 0.255 0.126
H 3.864 -1.246 0.973
H 2.255 -0.650 2.779
H 1.932 0.902 1.992
H 0.466 -1.322 1.515
H -1.376 -1.336 -1.168
H -3.036 -1.532 -0.398
H -3.645 0.794 -1.118
H -1.879 2.261 -2.256
H -2.181 0.828 -3.243
H -0.753 0.904 -2.200

Product (Å), 0.70 eV from the start
C 2.543 0.135 1.318
C 1.076 0.406 1.086
N 0.469 -0.739 0.338
O 1.042 -0.913 -0.884
C -0.998 -0.591 0.264
F -1.501 -0.736 1.529
C -1.747 -1.167 -0.865
C -1.689 0.348 -0.649
C -1.001 1.256 -1.635
H 2.999 0.983 1.825
H 3.037 -0.027 0.365
H 2.685 -0.747 1.942
H 0.523 0.526 2.018
H 0.919 1.272 0.449
H 0.615 -1.578 0.915
H -1.128 -1.556 -1.660
H -2.667 -1.679 -0.634
H -2.582 0.750 -0.188
H -0.749 2.210 -1.172
H -1.673 1.458 -2.468
H -0.090 0.794 -2.004

Bond lengths, start to saddle to product (Å; atoms in order): O4–C5 1.36, 2.91, 2.36; N3–C5 2.30, 3.45, 1.48